[R]CO with methaniminium (addition): computed barriers for 8 substituents R (gas phase, electronic energies; relative to the pair in contact; lowest routes found; ±0.4 kcal/mol)

R = isopropyl: C=[NH2+].CC(C)CO → CC(C)COC[NH3+]

R,barrier / kcal/mol,reaction energy / kcal/mol
silyl,18.6,-10.3
isopropyl,18.6,-9.5
cyclopropyl,19.2,-8.7
oxiranyl,20.0,-19.3
H,20.4,-9.4
chloromethyl,20.5,-13.7
methoxy,21.0,-16.5
hydroxy,22.0,-16.4